Computed reactions, easiest found (electronic energies, gas phase; relative to separate molecules; products apart, ions in contact; closed-shell steps only; from a machine-learned potential)

Reactant: C=NC1=C(S)CCC1
Product: C/N=C1/CCCC1=S
Barrier: 120 ± 2 kJ/mol
Reaction energy: 13 ± 2 kJ/mol

Reactant: C=NC1=C(S)CCC1
Product: SC12CCCC1=NC2
Barrier: 207 ± 2 kJ/mol
Reaction energy: 81 ± 2 kJ/mol

Reactant: C=NC1=C(S)CCC1
Product: C/N=C1/CCC=C1S
Barrier: 343 ± 2 kJ/mol
Reaction energy: 12 ± 2 kJ/mol


Reactant: CC[C@]1(F)C[C@@]1(N)O
Product: CCC(F)CC(=N)O
Barrier: 221 ± 2 kJ/mol
Reaction energy: -104 ± 2 kJ/mol


Reactant: C=C(C)/C(=N\N)SC=C(C)C
Product: C=C(C)/C(=[NH+]\[NH-])SC=C(C)C
Barrier: 290 ± 4 kJ/mol
Reaction energy: 77 ± 3 kJ/mol


Reactant: F/C=C\Br.N=C(N)C(O)Br
Product: [Br-].[NH2+]=C(N/C=C\F)C(O)Br
Barrier: 170 ± 3 kJ/mol
Reaction energy: -70 ± 3 kJ/mol

Reactant: F/C=C\Br.N=C(N)C(O)Br
Product: N=C(N[C@H](F)CBr)[C@H](O)Br
Barrier: 221 ± 3 kJ/mol
Reaction energy: -112 ± 3 kJ/mol

Reactant: F/C=C\Br.N=C(N)C(O)Br
Product: N=C(N[C@H](Br)CF)[C@@H](O)Br
Barrier: 256 ± 3 kJ/mol
Reaction energy: -75 ± 3 kJ/mol


Reactant: O=C1O[C@H]2[C@@H](Cl)[C@@H]12
Product: O=C=CC(Cl)C=O
Barrier: 87 ± 2 kJ/mol
Reaction energy: -54 ± 2 kJ/mol

Reactant: O=C1O[C@H]2[C@@H](Cl)[C@@H]12
Product: ClC1C=C1.O=C=O
Barrier: 216 ± 2 kJ/mol
Reaction energy: -17 ± 2 kJ/mol


Reactant: C[C@]1(N)[C@H]2C[C@@H]1NS2
Product: C/C(N)=C/C/C=[NH+]\[S-]
Barrier: 185 ± 9 kJ/mol
Reaction energy: -21 ± 2 kJ/mol

Reactant: C[C@]1(N)[C@H]2C[C@@H]1NS2
Product: C=C(N)C(S)CC=N
Barrier: 301 ± 2 kJ/mol
Reaction energy: -63 ± 2 kJ/mol

Reactant: C[C@]1(N)[C@H]2C[C@@H]1NS2
Product: C=C1[C@H]2C[C@@H]1NS2.N
Barrier: 328 ± 2 kJ/mol
Reaction energy: 87 ± 2 kJ/mol

Reactant: C[C@]1(N)[C@H]2C[C@@H]1NS2
Product: CC(=N)C1CCNS1
Barrier: 357 ± 2 kJ/mol
Reaction energy: -93 ± 2 kJ/mol